Calculated reaction energies (electronic energies, gas phase; products apart; closed-shell steps only; ±0.6 kcal/mol)

# C=N[C@H](C)[C@@](C)(O)N=O
1. C/C=N\CO/N=C(/C)O; reaction energy -16.1 kcal/mol  ([3,3] sigmatropic shift)
2. C/C=N/CO/N=C(/C)O; reaction energy -20.8 kcal/mol  ([3,3] sigmatropic shift)
3. CC(=O)N1OCNC1C; reaction energy -31.0 kcal/mol
4. C=[N+]=C(C)C(C)(O)N[O-]; reaction energy 19.6 kcal/mol  ([1,3] hydrogen shift)
5. C/C(O)=N\O.C=CN=C; reaction energy 5.4 kcal/mol
6. C/C=N/C.C=C(O)N=O; reaction energy 18.0 kcal/mol
7. C=NC(C)C(=C)N=O.O; reaction energy 17.6 kcal/mol  (loss of water)

# CS(=O)C1C=CCCC1
1. CSOC1C=CCCC1; reaction energy 2.6 kcal/mol  ([2,3] sigmatropic shift)
2. C1=CCCCC1.C=S=O; reaction energy 17.6 kcal/mol
3. C[S+](O)[C-]1C=CCCC1; reaction energy 23.2 kcal/mol  ([1,3] hydrogen shift)
4. [CH2-][S+](O)C1C=CCCC1; reaction energy 27.5 kcal/mol  ([1,3] hydrogen shift)

# CC(=O)N[C@H]1CCC=C[C@@H]1Br
1. CC1=N[C@H]2CCC[C@@H](O1)[C@@H]2Br; reaction energy 1.4 kcal/mol
2. CC(=O)/N=C/CCC/C=C\Br; reaction energy 29.6 kcal/mol
3. CC(=O)N1[C@@H]2CC[C@H]1[C@@H](Br)C2; reaction energy 0.6 kcal/mol
4. C.O=C=N[C@H]1CCC=C[C@@H]1Br; reaction energy 15.7 kcal/mol  (loss of methane)
5. CC/C=C\C(Br)=C\NC(C)=O; reaction energy 17.2 kcal/mol